Computed reactions, easiest found (gas phase, no zero-point energy; relative to separate molecules; from a machine-learned potential, ±0.7 kcal/mol)

# C1=CC12NCO2.N=C1CO1
* COC(=N)N1COC12C=C2, barrier 47.8 kcal/mol; reaction energy -46.0 kcal/mol